[1,5] shift of a group: 12 computed examples (electronic energies, gas phase; closed-shell steps only)

barrier, reaction energy in kcal/mol
C/C=N/C=C1\CC1(C)C=O → C/C(C=O)=C1\C=NC(C)C1: 32.8 ± 0.7, -36.5 ± 0.7
C/C=N/C=C1\CC1(C)C=O → C/C(C=O)=C1/C=NC(C)C1: 37.3 ± 2.1, -36.8 ± 0.7
C=C(C)/C(C)=N\C(C)O → C/C=N/C(C)=C(/C)CO: 47.8 ± 0.7, 1.6 ± 0.6
COCC#C/N=N\C(C)ON → C/C=N\N=C=C(COC)ON: 49.4 ± 0.8, -12.8 ± 0.8
C/C=C(/C)C1C=CN=CO1 → C/C=C(/C)C1N=CC=CO1: 54.2 ± 0.7, 4.2 ± 0.7
C=C/C(Cl)=C\N(C)CSCC → CC/C=C(Cl)\C=N\CSCC: 63.9 ± 0.8, -9.9 ± 0.8
CO/C(C)=C(/C)C(N)=O → C[NH2+]/C([O-])=C(/C)C(C)=O: 64.0 ± 0.6, 1.6 ± 0.6
CSC1=C(C#N)C1=O → COC1=C(C#N)C1=S: 68.3 ± 0.8, 16.7 ± 0.6
NC(=C=C=O)C1(F)CC1 → NC1=C(F)CCOC#C1: 68.5 ± 2.1, 38.8 ± 0.6
CC1=CN=C([SiH3])OC1C → CC1=COC(C)([SiH3])N=C1: 68.6 ± 0.7, 7.5 ± 0.6
C=C(/N=N/CN)SN → C=N/N=C(\CN)SN: 71.2 ± 2.1, -11.6 ± 0.6
CSC1=C(C#N)C1=O → CN=C=C1C(=O)C1=S: 85.2 ± 0.6, 30.2 ± 0.6